Isomers, calculated energies in kJ/mol (gas phase, no zero-point energy; best shapes found)

isomer,energy
CSNC(=N)CC(=O)CS,0
C=C(CS)O/N=C\NSC,217 ± 3
CSN[C@H]1C[C@@]2(CS)ON12,279 ± 3

isomer,energy
C[C@H]1CNC[C@H]1C#N,0
C=CC1=NC(C)CN1,24 ± 2
C/C=C\NCCC#N,46 ± 2
CC1CNCC=C=N1,183 ± 2
C#CN1CNCC1C,195 ± 2

isomer,energy
O=C1BCCN1,0
OC1=NCCB1,22 ± 2
N=CC[BH2-]C#[O+],35 ± 2
B=CCNC=O,165 ± 2
OC1=BCCN1,272 ± 9

isomer,energy
C[C@H]1POCC[C@@H]1O,0
C/C=C\CCOPO,1 ± 2
CC1(O)CCCOP1,6 ± 2
C[C@H](O)[C@H]1CCOP1,13 ± 2
C=C[C@@H](PO)[C@H](C)O,53 ± 2

isomer,energy
CC1(C)CNCS1,0
CC1CNCSC1,5 ± 2
C=NCC(C)(C)S,59 ± 2
C=NCSC(C)C,77 ± 2
C=C(C)CNCS,89 ± 2

isomer,energy
C/C(S)=C1\C(C)CCC1(C)C,0
CCC(C)C(C(C)=S)=C(C)C,64 ± 3
C=C(C)[C@]1([C@@H](C)CC)S[C@H]1C,66 ± 3

isomer,energy
C/C(CC(N)=O)=C1/CO1,0
C/C(CC(=N)O)=C1/CO1,52 ± 3
CC(/C=C(\N)O)=C1/CO1,89 ± 3
C[C@]12C[C@@]1(N)O[C@@]21CO1,140 ± 3

isomer,energy
CCO[SiH2]O/C=C(/O)NC,0
CN[C@]1(O)[SiH2]O[C@H](C)[C@H]1O,45 ± 3
CCO[SiH](CO)/C(O)=N\C,57 ± 3
CCO[SiH2]C(O)(C=O)NC,77 ± 3

isomer,energy
CN/N=C1\SC1(C)C,0
C=C(N=N)C(C)(C)S,4 ± 2
CC(C)(S)C1=NNC1,12 ± 2
CC(C)(S)C1[CH-][NH+]=N1,125 ± 2

isomer,energy
CO[C@H]1SCCO[C@@]1(C)O,0
CO[C@]1([C@@H](C)O)OCCS1,13 ± 3
CO/C(SCCO)=C(\C)O,56 ± 3